Isomers by computed energy, kcal/mol (gas phase, no zero-point energy; best shapes found; ±0.6 kcal/mol)

CC[Si](C)(C)OC(=O)CCC#N < C[Si](C)(C)COC(=O)CCC#N < C[Si](C)(C)COC(=O)CC=C=N
0, 35, 63

---

CN(C)COC(=O)CCF < CN1COC(O)(CCF)C1 < CN(C)CO/C(O)=C/CF
0, 6, 27

---

C=CC(O)/C(C)=N/C(=C)C[SiH3] < C=C[C@H](O)[C@@]1(C)CC(C[SiH3])=N1 ≈ C=CC(O)C(=C)/N=C(\C)C[SiH3] < C=C[C@H](O)[C@@H]1CN1C(=C)C[SiH3] < C[C@]12N=C(C[SiH3])CC[C@@H]1[C@H]2O
0, 2, 2, 20, 27

---

C=C/N=C(F)/C(N)=C(/C)CO < C=C/N=C(F)\C(N)=C(\C)CO < C=CN(O)/C(F)=C(/N)C(=C)C
0, 5, 45

---

CC(C)COC(=O)CC(=O)OO < CC(C)COC(=O)/C=C(\O)OO < CC(C)COC(=O)CC1(O)OO1
0, 13, 14

---

CC#C/C(=[NH+]\[O-])C(C)C < C=C(O)C1=C(C(C)C)N1 < C=C=C=C(NO)C(C)C
0, 2, 14

---

OC[C@]12CC[C@H](CO1)[SiH2][C@@H]2Br < O[C@H]1[C@H]2CC[C@]([SiH3])(CO2)[C@@H]1Br < OC[C@]12CC[C@]([SiH3])(CO1)[C@@H]2Br < O/C=C1/CC[C@]([SiH3])(CO)[C@@H]1Br < OCC1=CC[C@]([SiH3])(CO)[C@@H]1Br
0, 5, 8, 13, 15

---

O=C(CS)OCS < OC1(CS)OCS1 < O/C(=C\S)OCS < OC1(OCS)CS1
0, 20, 22, 26

---

OC1(CS)CC=CCO1 < C=CCCOC(=O)CS < SC=C1OCCCCO1 < C=CCCO/C(O)=C\S
0, 1, 16, 27

---

CC1=C[C@H]([SiH3])C[C@@H]1C < CC(=C=C[SiH3])C(C)C < C=C=C(C)C(C)C[SiH3] ≈ CC(C)C(C)C1=C[SiH2]1 < C/C(=C\C=[SiH2])C(C)C < CC1=C(C[SiH3])C1(C)C < CC(C)C1=C(C[SiH3])C1
0, 24, 29, 29, 31, 41, 44